[1,2] hydrogen shift, calculated barrier and reaction energy (gas phase, electronic energies; closed-shell steps only; from a machine-learned potential, ±0.6 kcal/mol)

barrier, reaction energy in kcal/mol
O[C]C1=NS1 | O=CC1=NS1 | 35.1 | -47.6
ClC1=COCNN=C1 | ClC1=COCN=[NH+][CH-]1 | 64.5 | +18.3
N#CC1=NCC(=O)C1 | N#CC1=[NH+]C=C([O-])C1 | 64.6 | +15.9
C=C=NC#CCC=C | C=C=N[C]/C=C\C=C | 61.8 | +11.5
CN1C=CN1 | C[N+]1=CC[N-]1 | 41.5 | +12.1
[O-]c1c[nH+]sc1Cl | [O-]c1cn[sH+]c1Cl | 45.1 | +24.9
COn1nccn1 | COn1nc[c-][nH+]1 | 86.8 | +51.4
N=CC1(O)CNCC=N1 | N=CC1(O)C[NH2+]C=C[N-]1 | 67.0 | +25.5
C=NC1N=CCO1 | C=NC1N[C]CO1 | 76.0 | +29.5
C=C(Cl)OCC(C)=O | C=C(Cl)[OH+]/C=C(/C)[O-] | 85.4 | +72.1
C=C(N)OC1=C(C)CON1 | C=C(N)OC1=C(C)C[OH+][N-]1 | 56.9 | +45.1
CSCC(C)(C)SC | CSC(C)(C)[CH-][SH+]C | 82.8 | +55.5